Loss of hydrogen bromide, calculated barrier (gas phase, electronic energies; relative to separate molecules; closed-shell steps only; from a machine-learned potential)

(barrier; kcal/mol)
O/C=C1\CC1(Br)CCl → Br.O=CC1=C(CCl)C1: 46 ± 1
Cl[C@@]1(Br)CSC2=N[C@H]21 → Br.ClC1=CSC2=NC12: 52 ± 2
OC(=S)Br → Br.O=C=S: 24 ± 1
COC(C(=O)Br)=C(C)C → Br.C=C(C)C(=C=O)OC: 47 ± 1
CO[C@@H](Cl)[C@H](C)Br → Br.C/C=C(\Cl)OC: 61 ± 1
CCC/C=C(\C)Br → Br.CC#CCCC: 64 ± 1
NSC1(Br)OCC2=C1CC2 → Br.NSC1=C2CC=C2CO1: 33 ± 1
C1C2NPON12.O=C(Br)C#CO → Br.C1C2N=PON12.O=C=C=CO: 21 ± 1
NSC1(Br)OCC2=C1CC2 → Br.NSC1=C2CCC2=CO1: 20 ± 1
C[C@@]1(Br)C(S)=NO[Si@H]1N → Br.C=C1C(S)=NO[SiH]1N: 50 ± 2
CO[C@@H](Cl)[C@H](C)Br → Br.C=CC(Cl)OC: 58 ± 1
CC=C=C(C)Br → Br.C=CC#CC: 45 ± 1